Easiest reactions found, calculated (gas phase, electronic energies; reactants and products apart)

reaction, reaction energy, barrier (kJ/mol)
CO.N#C/C=C\C1CCC1>>COC(CC#N)C1CCC1  -67 ± 3  186 ± 3
CO.N#C/C=C\C1CCC1>>COC(=N)/C=C\C1CCC1  -39 ± 3  220 ± 3
CO.N#C/C=C\C1CCC1>>N#CC(CO)CC1CCC1  -104 ± 3  240 ± 9
C=C/C=C/OC.N#C/C=C\c1ccc(F)cc1>>CO[C@@H]1C=CC[C@@H]2C(F)=CC=C(/C=C\C#N)[C@@H]21  -24 ± 5  150 ± 5
C=CS[C@@H]1C[C@@H]([C@@H](C)Cl)O1>>CC=S.C[C@@H](Cl)[C@@H]1C=CO1  119 ± 3  223 ± 3
C=CS[C@@H]1C[C@@H]([C@@H](C)Cl)O1>>C=CC(C)Cl.C=CSC=O  17 ± 3  261 ± 3
C=CS[C@@H]1C[C@@H]([C@@H](C)Cl)O1>>C=CSC(O)C/C=C(/C)Cl  -33 ± 3  295 ± 3
C=CS[C@@H]1C[C@@H]([C@@H](C)Cl)O1>>C[C@@H](Cl)[C@@H](CC=O)CC=S  -70 ± 3  298 ± 9